Calculated reactions, lowest barriers found (electronic energies, gas phase; products apart; closed-shell steps only)

Reactions of CCCC1=C(C)NC=CC1

| product | reaction energy (eV) | barrier (eV) | kind |
|---|---|---|---|
| CCCC1=C(C)[NH2+]C=C[CH-]1 | 2.02 ± 0.03 | 2.44 ± 0.03 | hydrogen shift |
| CCC[C@@]12C[C@@H]1C=N[C@H]2C | 0.43 ± 0.03 | 3.00 ± 0.03 |  |
| CCC[C@@]12C[C@@H]1CN=C2C | 0.27 ± 0.03 | 3.14 ± 0.03 |  |
| CCCC1=CCC=[NH+][C-]1C | 1.15 ± 0.03 | 3.33 ± 0.09 | [1,2] hydrogen shift |
| C=CC=N.CC#CCCC | 2.27 ± 0.03 | 3.48 ± 0.03 | retro-[4+2] cycloaddition |